Hydrogen shift, calculated barrier and reaction energy (electronic energies, gas phase; closed-shell steps only; ±0.6 kcal/mol)

barrier, reaction energy in kcal/mol
CNS[C@@H]1CS[C@@H]1C | CNS[C-]1C[SH+]C1C | 78.5 | 77.4
CC1CNN=C1Br | CC1=C(Br)[N-][NH2+]C1 | 59.0 | 38.2
COC1CN(C)C(=O)N1 | COC1[CH-]N(C)C(=O)[NH2+]1 | 85.3 | 71.7
CN1PC(=O)C2C=C21 | C[N+]1=C2CC2C([O-])=P1 | 28.8 | -17.3
NCCB1CCCO1 | NCC[BH-]1CCC=[O+]1 | 68.1 | 41.6
C#CC1=C(C)CCN1 | C#C[C-]1[NH2+]CC=C1C | 65.0 | 42.9